Computed reactions and barriers (gas phase, electronic energies; reactants and products apart; ±0.8 kcal/mol)

reactant: C[C@H]1[CH:1]=C(CCl)[C@@:2]1(C)[O:3]C=[NH:4]
product: C[C@H]1[C@@H:1]([NH:4]C=[O:3])C(CCl)=[C:2]1C
bonds: broken C2–O3; formed C1–N4
barrier: 37.6 kcal/mol
reaction energy: -18.5 kcal/mol

reactant: C[C@H:1]1C=C(CCl)[C@@:2]1(C)OC=N
product: C/[CH:1]=C\C(CCl)=[C:2](/C)OC=N
bonds: broken C1–C2
barrier: 41.9 kcal/mol
reaction energy: -5.3 kcal/mol

reactant: C[C@H]1C=C(CCl)[C@@:1]1([CH3:2])[O:3]C=[NH:4]
product: C(=[O:3])[NH2:4].CC1C=C(CCl)[C:1]1=[CH2:2]
bonds: broken C1–O3, C2–H5; formed N4–H5
barrier: 51.7 kcal/mol
reaction energy: 7.1 kcal/mol

reactant: C[C@H]1[CH:1]=C(CCl)[C@@:2]1(C)[O:3][CH:4]=N
product: CC1[CH2:1]C(CCl)=[C:2]1C.N=[C:4]=[O:3]
bonds: broken C2–O3, C4–H5; formed C1–H5
barrier: 52.1 kcal/mol
reaction energy: -8.2 kcal/mol

reactant: C[C@H]1C=C(CCl)[C@@:1]1([CH3:2])[O:3]C=N
product: CC1C=C(CCl)[C:1]1=[CH2:2].N=C[OH:3]
bonds: broken C1–O3, C2–H4; formed O3–H4
barrier: 59.7 kcal/mol
reaction energy: 17.9 kcal/mol

reactant: C[C@@H]1C=C(CCl)[C@]1(C)[O:1][CH:2]=[NH:3]
product: C[C@@H]1C=C(CCl)[C@]1(C)[OH:1].[CH:2]#[N:3]
bonds: broken O1–C2, N3–H4; formed O1–H4
barrier: 69.0 kcal/mol
reaction energy: 12.8 kcal/mol

---

reactant: C/[C:1](O)=N\C=[O:2].CSC(=O)[CH3:3]
product: CSC(=O)[CH2:3][C:1](C)(O)/N=C\[OH:2]
bonds: broken C3–H4; formed C1–C3, O2–H4
barrier: 39.9 kcal/mol
reaction energy: -10.9 kcal/mol

---

reactant: C[CH2:1][CH:2](OCS)[Cl:3]
product: C/[CH:1]=[CH:2]/OCS.[ClH:3]
bonds: broken C1–H4, C2–Cl3; formed Cl3–H4
barrier: 40.7 kcal/mol
reaction energy: 22.7 kcal/mol

reactant: CCC(Cl)[O:1][CH2:2][SH:3]
product: CCC(Cl)[OH:1].[CH2:2]=[S:3]
bonds: broken O1–C2, S3–H4; formed O1–H4
barrier: 46.1 kcal/mol
reaction energy: 19.7 kcal/mol

reactant: CC[CH:1]([Cl:2])[O:3][CH2:4]S
product: CC[CH:1]=[O:3].S[CH2:4][Cl:2]
bonds: broken C1–Cl2, O3–C4; formed Cl2–C4
barrier: 59.1 kcal/mol
reaction energy: 12.2 kcal/mol

reactant: C[CH2:1][CH:2](OCS)[Cl:3]
product: C[CH:1]([CH2:2]OCS)[Cl:3]
bonds: broken C1–H4, C2–Cl3; formed C1–Cl3, C2–H4
barrier: 71.5 kcal/mol
reaction energy: 4.2 kcal/mol